Calculated reactions, lowest barriers found (gas phase, electronic energies; products apart; closed-shell steps only)

{"reactant": "CNC(C)=C=C(Br)C#N", "reactions_ev": [{"product": "C=C(/C=C(/Br)C#N)NC", "barrier": 2.39, "reaction_energy": -0.55, "error": 0.03, "type": "[1,3] hydrogen shift"}, {"product": "C[N-]C(C)=C=C(Br)C#[NH+]", "barrier": 2.47, "reaction_energy": 2.28, "error": 0.03, "type": "[1,6] hydrogen shift"}, {"product": "C=C(NC)C1=C(Br)C1=N", "barrier": 2.7, "reaction_energy": 1.3, "error": 0.03}, {"product": "CC1=C(C(Br)=C=N)N1C", "barrier": 3.19, "reaction_energy": 2.61, "error": 0.03}]}

{"reactant": "C=C(C)C(CN)NCl", "reactions_ev": [{"product": "C=C(C)C(N)(Cl)CN", "barrier": 2.29, "reaction_energy": -1.43, "error": 0.02}, {"product": "C=N.CC(C)=CNCl", "barrier": 2.36, "reaction_energy": 0.91, "error": 0.02}, {"product": "C=C(C)C(=N)CN.Cl", "barrier": 2.51, "reaction_energy": -0.75, "error": 0.09, "type": "loss of hydrogen chloride"}, {"product": "CC1(C)NCC1NCl", "barrier": 3.1, "reaction_energy": 0.18, "error": 0.09}, {"product": "C=CC.NC/C=N\\Cl", "barrier": 4.34, "reaction_energy": 0.76, "error": 0.02, "type": "loss of propene"}]}

{"reactant": "SCC=C=CBr", "reactions_ev": [{"product": "Br/C=C\\C1CS1", "barrier": 1.53, "reaction_energy": -0.72, "error": 0.02}, {"product": "C#CCBr.C=S", "barrier": 1.94, "reaction_energy": 1.25, "error": 0.02}, {"product": "C#CC(Br)CS", "barrier": 2.21, "reaction_energy": 0.02, "error": 0.09, "type": "[1,3] shift of a group"}, {"product": "Br.C#C/C=C/S", "barrier": 2.26, "reaction_energy": 0.68, "error": 0.02, "type": "loss of hydrogen bromide"}, {"product": "C=CC#CBr.S", "barrier": 2.76, "reaction_energy": 1.08, "error": 0.02, "type": "loss of hydrogen sulfide"}]}

{"reactant": "CNCC(SCN)SNOC", "reactions_ev": [{"product": "C=N.CNCC(S)SNOC", "barrier": 2.09, "reaction_energy": 0.94, "error": 0.03}]}

{"reactant": "N#C[C@H]([SiH3])[C@@H]1ON[C@@H]1N", "reactions_ev": [{"product": "N#C/C=C\\C(N)NO[SiH3]", "barrier": 1.42, "reaction_energy": -1.27, "error": 0.03}, {"product": "N#CC([SiH3])C=O.N=CN", "barrier": 1.52, "reaction_energy": -1.7, "error": 0.09, "type": "retro-[2+2] cycloaddition"}, {"product": "N.N#C[C@H]([SiH3])[C@H]1C=NO1", "barrier": 2.63, "reaction_energy": 0.48, "error": 0.03, "type": "loss of ammonia"}, {"product": "N=C1N[C@H]2NO[C@H]2[C@H]1[SiH3]", "barrier": 2.99, "reaction_energy": -0.33, "error": 0.03}]}

{"reactant": "CCNCC(C)(C)PC", "reactions_ev": [{"product": "C=C.CPC(C)(C)CN", "barrier": 3.17, "reaction_energy": 0.9, "error": 0.03, "type": "loss of ethylene"}, {"product": "C.C=NCC(C)(C)PC", "barrier": 3.73, "reaction_energy": 0.72, "error": 0.09, "type": "loss of methane"}, {"product": "C.CCNC/C(C)=P/C", "barrier": 3.81, "reaction_energy": 0.78, "error": 0.09, "type": "loss of methane"}, {"product": "CCNCC1(C)CP1C.[H][H]", "barrier": 3.94, "reaction_energy": 1.4, "error": 0.09, "type": "loss of hydrogen"}]}

{"reactant": "CC1(F)CN=C1F", "reactions_ev": [{"product": "C=N/C(F)=C(\\C)F", "barrier": 1.65, "reaction_energy": 0.02, "error": 0.02, "type": "ring opening"}, {"product": "C=C1CN=C1F.F", "barrier": 2.84, "reaction_energy": 0.68, "error": 0.02, "type": "loss of hydrogen fluoride"}, {"product": "CC1(CF)N=C1F", "barrier": 3.49, "reaction_energy": 0.93, "error": 0.02}]}

{"reactant": "O[C@]1(Br)C[C@H]2CC=C21", "reactions_ev": [{"product": "C=CC1=CCC1(O)Br", "barrier": 1.12, "reaction_energy": -1.43, "error": 0.03, "type": "ring opening"}, {"product": "Br.O=C1CC2CC=C12", "barrier": 1.22, "reaction_energy": 0.3, "error": 0.03, "type": "loss of hydrogen bromide"}, {"product": "O=C(Br)CC1C=CC1", "barrier": 2.63, "reaction_energy": -1.91, "error": 0.09}]}